[R]NC(=O)NCC(=O)O ([1,3] hydrogen shift): calculated barriers for 5 substituents R (gas phase, no zero-point energy; lowest routes found; machine-learned potential, ±0.03 eV)

R = 2-oxopropyl: CC(=O)CNC(=O)NCC(=O)O → CC(=O)C/N=C(\[O-])[NH2+]CC(=O)O

| R | barrier relative to R = H (eV) | reaction energy (eV) |
|---|---|---|
| 4-chlorophenyl | -0.22 | +1.23 |
| 2-hydroxyethyl | -0.08 | +1.42 |
| H | 0.00 | +1.38 |
| 2-oxopropyl | +0.01 | +1.45 |
| cyclopropyl | +0.04 | +1.38 |
(R = H: 2.21 eV)